Lowest calculated barriers found (electronic energies, gas phase; products apart; closed-shell steps only; from a machine-learned potential)

{
  "reactant": "C=CC(C)(C)N1SS1",
  "reactions_kcal_mol": [
    {
      "product": "C=CC(C)(C)[N+](=S)[S-]",
      "barrier": 28.1,
      "reaction_energy": -1.2,
      "error": 2.2,
      "type": "ring opening"
    }
  ]
}
{
  "reactant": "C/C=C1/OCCC1F",
  "reactions_kcal_mol": [
    {
      "product": "C/C=C1\\C=CCO1.F",
      "barrier": 58.4,
      "reaction_energy": 9.0,
      "error": 0.6,
      "type": "loss of hydrogen fluoride"
    },
    {
      "product": "C=CC1=CCCO1.F",
      "barrier": 63.5,
      "reaction_energy": 10.8,
      "error": 0.6,
      "type": "loss of hydrogen fluoride"
    },
    {
      "product": "CC(F)C1=CCCO1",
      "barrier": 64.9,
      "reaction_energy": -0.7,
      "error": 0.6,
      "type": "[1,3] shift of a group"
    },
    {
      "product": "C/C=C1\\CC(F)CO1",
      "barrier": 86.3,
      "reaction_energy": -0.7,
      "error": 0.6
    },
    {
      "product": "CC#CC(F)CCO",
      "barrier": 86.5,
      "reaction_energy": 24.9,
      "error": 0.6
    }
  ]
}
{
  "reactant": "C=CN(C)[C@H]1SCSC[C@H]1C",
  "reactions_kcal_mol": [
    {
      "product": "C=C/[N+](C)=C/C(C)CSC[S-]",
      "barrier": 49.5,
      "reaction_energy": 44.2,
      "error": 0.8,
      "type": "ring opening"
    },
    {
      "product": "C=CN(C)[C@@H]([S-])[C@H](C)C[S+]=C",
      "barrier": 71.5,
      "reaction_energy": 63.0,
      "error": 2.1,
      "type": "ring opening"
    },
    {
      "product": "C=CN(C)C1C(C)C[S+]1C[S-]",
      "barrier": 77.4,
      "reaction_energy": 43.8,
      "error": 2.1,
      "type": "[1,3] shift of a group"
    }
  ]
}
{
  "reactant": "C=C/C(F)=N\\N=C=O",
  "reactions_kcal_mol": [
    {
      "product": "O=C1CC=C(F)N=N1",
      "barrier": 35.2,
      "reaction_energy": 8.7,
      "error": 0.6,
      "type": "ring closure (ring of 6)"
    },
    {
      "product": "O=C1N=N[C@]2(F)C[C@H]12",
      "barrier": 54.4,
      "reaction_energy": 14.8,
      "error": 2.1
    }
  ]
}
{
  "reactant": "S=C(Cl)C1=CCC1",
  "reactions_kcal_mol": [
    {
      "product": "C=CC(=C)C(=S)Cl",
      "barrier": 35.1,
      "reaction_energy": -2.2,
      "error": 0.5,
      "type": "ring opening"
    },
    {
      "product": "Cl.S=C=C1C=CC1",
      "barrier": 53.5,
      "reaction_energy": 28.0,
      "error": 0.5,
      "type": "loss of hydrogen chloride"
    },
    {
      "product": "S/C(Cl)=C1/C=CC1",
      "barrier": 62.8,
      "reaction_energy": 9.0,
      "error": 0.5,
      "type": "[1,5] hydrogen shift"
    },
    {
      "product": "S/C(Cl)=C1\\C=CC1",
      "barrier": 68.2,
      "reaction_energy": 10.3,
      "error": 0.5,
      "type": "[1,5] hydrogen shift"
    }
  ]
}
{
  "reactant": "C[Si@]1(Cl)CCO[C@H]1S",
  "reactions_kcal_mol": [
    {
      "product": "C[Si](Cl)(C=S)CCO",
      "barrier": 39.9,
      "reaction_energy": 7.3,
      "error": 0.6
    },
    {
      "product": "C=C.C[Si@]1(Cl)O[C@H]1S",
      "barrier": 55.8,
      "reaction_energy": 27.4,
      "error": 0.6,
      "type": "loss of ethylene"
    },
    {
      "product": "C[Si](Cl)(C=O)CCS",
      "barrier": 65.4,
      "reaction_energy": 3.3,
      "error": 0.6
    },
    {
      "product": "C=C[Si@](C)(Cl)[C@@H](O)S",
      "barrier": 73.0,
      "reaction_energy": 8.7,
      "error": 0.6
    }
  ]
}
{
  "reactant": "CC1(O)NCC(=O)O1",
  "reactions_kcal_mol": [
    {
      "product": "CC(=O)NCC(=O)O",
      "barrier": 24.7,
      "reaction_energy": -13.1,
      "error": 0.6
    },
    {
      "product": "CC(=O)OC(=O)CN",
      "barrier": 38.8,
      "reaction_energy": 3.1,
      "error": 0.6
    },
    {
      "product": "CC1=NCC(=O)O1.O",
      "barrier": 51.4,
      "reaction_energy": 7.3,
      "error": 0.6,
      "type": "loss of water"
    }
  ]
}
{
  "reactant": "CCO/C=C/OCO",
  "reactions_kcal_mol": [
    {
      "product": "C=O.CCOCC=O",
      "barrier": 37.0,
      "reaction_energy": 6.4,
      "error": 0.3,
      "type": "loss of formaldehyde"
    },
    {
      "product": "C=O.CCO/C=C/O",
      "barrier": 49.2,
      "reaction_energy": 14.6,
      "error": 0.3,
      "type": "loss of formaldehyde"
    },
    {
      "product": "C=C.O=CCOCO",
      "barrier": 50.5,
      "reaction_energy": 7.2,
      "error": 0.3,
      "type": "loss of ethylene"
    },
    {
      "product": "CCOC1COCO1",
      "barrier": 57.3,
      "reaction_energy": -17.6,
      "error": 0.3
    }
  ]
}